Isomers, calculated energies in kcal/mol (gas phase, electronic energies; best shapes found; machine-learned potential)

C=C1COCC(C)=N1  0.0
C=C(C)/N=C(/C)C=O  1.9 ± 0.6
C=C=N/C(C)=C\OC  29.7 ± 0.6
C#C/N=C(/C)COC  39.6 ± 0.6
COC1CC#[N+][C-]1C  71.0 ± 2.1

CO[C@H]1C(=O)O[C@@H]2N=C12  0.0
COC1C(=N)[C]OC1=O  5.2 ± 0.6
COC1=C2NC2OC1=O  7.5 ± 0.6
COC1=C(O)OC2N=C12  23.4 ± 0.6